Calculated reactions, lowest barriers found (gas phase, no zero-point energy; products apart; ±0.6 kcal/mol)

product, barrier, reaction energy (kcal/mol)

**CCC(C=S)COC**
C=C.COC/C=C/S	51.8	28.1  (loss of ethylene)
C=C(C=S)CC.CO	57.2	10.2  (loss of methanol)
C=CC(CS)COC	57.4	2.0
CC/C(=C\S)COC	62.8	-0.5  ([1,3] hydrogen shift)
CCCCOCC=S	91.6	0.7